Easiest reactions found, calculated (gas phase, electronic energies; reactants and products apart)

F/C(Br)=C\S.O=CCC(O)O
- OC(O)C[C@H](O)[C@@](F)(Br)C=S: activation energy 102 ± 3 kJ/mol, ΔE = -81 ± 3 kJ/mol
- OC(O)/C=C/OC(F)(Br)CS: activation energy 202 ± 3 kJ/mol, ΔE = -57 ± 3 kJ/mol
- OC(O)/C=C/O[C@H](S)[C@@H](F)Br: activation energy 203 ± 3 kJ/mol, ΔE = -24 ± 3 kJ/mol
- O=CC[C@H](O)O[C@](F)(Br)CS: activation energy 238 ± 3 kJ/mol, ΔE = -104 ± 3 kJ/mol

CPC(C)N(C)OCCl
- C=O.CPN(C)C(C)Cl: activation energy 192 ± 3 kJ/mol, ΔE = -104 ± 3 kJ/mol
- C/N=C(/C)PC.OCCl: activation energy 220 ± 3 kJ/mol, ΔE = -83 ± 3 kJ/mol
- C/C=N/C.CPOCCl: activation energy 222 ± 3 kJ/mol, ΔE = -113 ± 3 kJ/mol
- C/N=C(\C)PC.OCCl: activation energy 223 ± 3 kJ/mol, ΔE = -84 ± 3 kJ/mol
- CNC(C)PC.O=CCl: activation energy 225 ± 9 kJ/mol, ΔE = -102 ± 3 kJ/mol
- C/C=N\C.CPOCCl: activation energy 230 ± 3 kJ/mol, ΔE = -98 ± 3 kJ/mol
- CPC(OCCl)N(C)C: activation energy 324 ± 3 kJ/mol, ΔE = -102 ± 3 kJ/mol